Calculated relative energies of isomers, kJ/mol (electronic energies, gas phase; best shapes found)

CC1=C(O)C(=O)C(O)C1  0
C[C@H]1C[C@@H](O)C(=O)C1=O  29 ± 2
CC(C)=C(O)C(=O)C=O  84 ± 2
CC1=CC(O)C(O)=C1O  85 ± 2
C[C@H]1C[C@@H]2O[C@@]1(O)C2=O  117 ± 2
CC(CC=O)C(O)=C=O  150 ± 2
C/C(CC=O)=C(\O)[C]O  269 ± 2

CC(F)NC(=O)CN  0
NCC(=O)NCCF  28 ± 2
N/C=C(/O)NCCF  138 ± 2
OC1(NCCF)CN1  190 ± 2

CNC(=O)C(N)Cl  0
C/N=C(/O)C(N)Cl  65 ± 2
CN/C(O)=C(\N)Cl  99 ± 2

CN(C)CNC(=O)C(N)S(C)(=O)=O  0
C[NH2+]C(C(=O)NCN(C)C)S(=O)[O-]  59 ± 4
CN(C)CN[C@]1(O)N[C@@H]1S(C)(=O)=O  155 ± 4

CC(=O)CC(N)C(=O)NCCN  0
C[C@]1(O)C[C@H](N)/C(=N/CCN)O1  58 ± 4
CC1(O)CC(N)=C(NCCN)O1  105 ± 4

NCC(=O)NC[SiH3]  0
NC/C(O)=N\C[SiH3]  65 ± 2
N/C=C(\[O-])[NH2+]C[SiH3]  188 ± 2

NC(=O)CNC(=O)C(N)Cl  0
N=C(O)CNC(=O)C(N)Cl  52 ± 3
N=C1CN[C@](O)([C@H](N)Cl)O1  101 ± 3

CC(N=[N+]=[N-])c1ccccc1  0
C/C(=N/N=N)c1ccccc1  43 ± 3
C/N=N\N=C/c1ccccc1  74 ± 3
C/C=N\N=N/c1ccccc1  80 ± 3
C/C=C1/C=CC=CC1N=[N+]=[N-]  124 ± 3

NC([SiH3])C(=O)NC[N+](=O)[O-]  0
NC([SiH3])C(=O)NCON=O  9 ± 3
NC([SiH3])C(=O)N/C=[N+](\[O-])O  75 ± 3
N/C=C(/[O-])NC[N+](=O)O[SiH3]  112 ± 9

[SiH3]N1[C@@H]2CC[C@@]1(Cl)CC2  0
[SiH3]CCC1(Cl)CCC=N1  60 ± 3
[SiH3]C/C=C1\CCC(Cl)N1  62 ± 3